Computed reactions, easiest found (gas phase, no zero-point energy; products apart)

From NC1=CC(F)(Br)O[C]1
- NC(=C=O)/C=C(/F)Br: barrier 17.8 ± 2.1 kcal/mol; reaction energy -22.1 ± 0.6 kcal/mol  (ring opening)
- NC(=C=O)/C=C(\F)Br: barrier 18.6 ± 2.1 kcal/mol; reaction energy -22.4 ± 0.6 kcal/mol  (ring opening)
- Nc1cc(F)oc1Br: barrier 33.9 ± 2.1 kcal/mol; reaction energy -43.0 ± 0.6 kcal/mol  ([1,4] shift of a group)
- Nc1cc(Br)oc1F: barrier 55.8 ± 0.6 kcal/mol; reaction energy -39.8 ± 0.6 kcal/mol  ([1,4] shift of a group)


From CO[C@@]1(Cl)C[C@@H](Br)O1
- COC1=CC(Br)O1.Cl: barrier 32.5 ± 0.6 kcal/mol; reaction energy 27.6 ± 0.6 kcal/mol  (loss of hydrogen chloride)
- COC(Cl)(Br)CC=O: barrier 39.5 ± 0.6 kcal/mol; reaction energy -7.2 ± 0.6 kcal/mol
- C=CBr.COC(=O)Cl: barrier 57.2 ± 0.6 kcal/mol; reaction energy -2.5 ± 0.6 kcal/mol  (retro-[2+2] cycloaddition)